Isomers by computed energy, kcal/mol (gas phase, no zero-point energy; best shapes found; from a machine-learned potential, ±0.6 kcal/mol)

isomer,energy
O=C1SC(F)(P)N/C1=C/S,0.0
O=C1S[C@@](F)(P)N[C@@H]1C=S,5.8
O=C(S)C(C=S)/N=C(\F)P,16.7
O=C1C(C=S)NC2(F)S[PH2]12,48.9

isomer,energy
C[C@@H]1C[C@@]1(C)C#N,0.0
C[C@@H]1[C@H](C)[C@H]1C#N,0.0
C/C=C(\C)C=C=N,16.8
C/C=C/C(C)=C=N,16.8
C=C1C(N)=CC1C,19.8
C[C@@H]1[C@H]2C(=N)[C@@]12C,38.9
C[C@@H]1C2=C(N)[C@]21C,60.1

isomer,energy
CC(=O)CCC=C=S,0.0
C=C(O)CCC=C=S,11.7
CC(=O)CCC#CS,12.5
CC1(O)CCC1=C=S,16.1
C=C(O)CCC#CS,24.3

isomer,energy
CCC(C)(C)C([SiH3])C=O,0.0
CCC(C)(C)/C([SiH3])=C/O,4.5
CC([SiH3])C(C)(C)/C=C/O,9.2